Loss of water: 10 computed examples (gas phase, electronic energies; products apart; closed-shell steps only; from a machine-learned potential, ±0.5 kcal/mol)

reaction energy, barrier in kcal/mol
C=C=C=CC(O)(S)SNO | C=C=C=CC(=S)SNO.O | 5.3 | 34.2
CC(O)NCP | C/C=N/CP.O | 10.6 | 54.2
CS[C@@H](N)O[C@@](C)(N)O | CSC(N)OC(C)=N.O | 6.5 | 56.3
BCC(O)C(C)=O | B/C=C/C(C)=O.O | 10.9 | 57.4
CCC(C)OC(C)(O)O | C=C(O)OC(C)CC.O | 21.8 | 60.8
C=C/C(N)=C(/C)C1(O)CC1 | C=C=C(N)C(C)=C1CC1.O | 34.9 | 69.0
C=NNCCCO | C=CCNN=C.O | 13.0 | 71.1
C[C@@H](O)[C@@H]1C[C@H]1S | C=C[C@@H]1C[C@H]1S.O | 14.0 | 72.3
CC1(O)CCCNC1 | C=C1CCCNC1.O | 19.6 | 72.7
CC(C)CN(C)CCO | C=CN(C)CC(C)C.O | 7.7 | 74.2